Loss of carbon dioxide, calculated barrier and reaction energy (gas phase, electronic energies; products apart; closed-shell steps only; machine-learned potential)

barrier, reaction energy in eV
CC(O)(C#N)C(=O)O>>CC(O)C#N.O=C=O  3.51 ± 0.02  -0.30 ± 0.02
N#CC(O)(C[SiH3])C(=O)O>>N=C=C(O)C[SiH3].O=C=O  2.03 ± 0.03  0.97 ± 0.03
COC(=O)/C=C\C(=O)CC(=O)O>>COC(=O)/C=C\C(C)=O.O=C=O  3.31 ± 0.02  -0.28 ± 0.02
O=C1CC12OC2=O>>C=C=C=O.O=C=O  0.35 ± 0.01  -2.12 ± 0.01
COC(=O)/C=C\C(=O)CC(=O)O>>C=C(O)/C=C\C(=O)OC.O=C=O  1.24 ± 0.02  -0.16 ± 0.02
CN(C)CC(O)(C#N)C(=O)O>>CN(C)CC(O)=C=N.O=C=O  2.02 ± 0.03  0.75 ± 0.03
C/C=N\C(=O)O>>CC=N.O=C=O  1.49 ± 0.02  -0.28 ± 0.02
O=C(O)CC(=O)/C=C/C(F)F>>C=C(O)/C=C/C(F)F.O=C=O  1.17 ± 0.03  0.01 ± 0.03
O=C(O)CC(=O)/C=C/C(F)F>>CC(=O)/C=C/C(F)F.O=C=O  3.22 ± 0.03  -0.37 ± 0.03
CC(O)(C#N)C(=O)O>>CC(O)=C=N.O=C=O  2.16 ± 0.02  0.94 ± 0.02